Calculated reactions, lowest barriers found (gas phase, electronic energies; relative to the pair in contact; products in contact; machine-learned potential, ±0.03 eV)

Reactions of N#C/C=C/c1ccc(Cl)cc1.[F-]

| product | barrier (eV) | reaction energy (eV) |
|---|---|---|
| N#C[CH-]C(F)c1ccc(Cl)cc1 | 0.36 | 0.30 |

---

Reactions of N#C/C=C\[SiH3].[O-]O

| product | barrier (eV) | reaction energy (eV) |
|---|---|---|
| N#CC(C=[SiH3-])OO | 0.25 | -0.32 |

---

Reactions of CC/C=C\C#N.[O-]O

| product | barrier (eV) | reaction energy (eV) |
|---|---|---|
| CC/C=[C-]\C#N.OO | 0.06 | -0.12 |
| CC([CH-]C#N)COO | 3.40 | -0.51 |

---

Reactions of C=CC#N.[O-]O

| product | barrier (eV) | reaction energy (eV) |
|---|---|---|
| OO.[CH-]=CC#N | 0.21 | 0.09 |
| C=CC(=[N-])OO | 0.34 | -0.37 |
| N=C=CCO[O-] | 1.88 | 0.79 |
| C=C=C=N[O-].O | 2.00 | -0.64 |

---

Reactions of CC(C)(C)/C=C\C#N.[OH-]

| product | barrier (eV) | reaction energy (eV) |
|---|---|---|
| CC(C)(C)/[C-]=C\C#N.O | 0.30 | 0.24 |

---

Reactions of C=CC/C=C/C#N.[OH-]

| product | barrier (eV) | reaction energy (eV) |
|---|---|---|
| O.[CH-]=CC/C=C/C#N | 0.20 | 0.11 |

---

Reactions of C#C/C=C/C#N.C[S-]

| product | barrier (eV) | reaction energy (eV) |
|---|---|---|
| C#CC([CH-]C#N)SC | 0.05 | -0.05 |
| [CH-]=C(/C=C/C#N)SC | 0.42 | 0.04 |

---

Reactions of CS(=O)/C=C\C#N.C[S-]

| product | barrier (eV) | reaction energy (eV) |
|---|---|---|
| C=S.CS(=O)C[CH-]C#N | 0.61 | 0.26 |

---

Reactions of C[S-].N#C/C=C\CCl

| product | barrier (eV) | reaction energy (eV) |
|---|---|---|
| CS.N#C[CH-]/C=C\Cl | 0.52 | 0.22 |
| CS/C=C/CCl.[C-]#N | 2.60 | 0.09 |

---

Reactions of CC#C/C=C\C#N.C[S-]

| product | barrier (eV) | reaction energy (eV) |
|---|---|---|
| CS/C(C)=[C-]\C=C/C#N | 0.32 | -0.47 |
| [CH2-]SC(C#N)CC#CC | 0.85 | 0.55 |

---

Reactions of C#C/C=C\C#N.C[S-]

| product | barrier (eV) | reaction energy (eV) |
|---|---|---|
| CS.[C-]#C/C=C\C#N | 0.36 | 0.33 |
| CS/C=[C-]\C=C/C#N | 0.39 | -0.61 |
| C#C/C=C\SC.[C-]#N | 0.93 | 0.20 |

---

Reactions of C=[NH2+].CP(C)/C=C/C#N

| product | barrier (eV) | reaction energy (eV) |
|---|---|---|
| CP(C)/C=C/C#[N+]CN | 0.13 | 0.06 |
| CP(C)C=C=C=NC[NH3+] | 1.83 | 1.14 |